Computed reactions and their energies (electronic energies, gas phase; reactants and products apart; closed-shell steps only; from a machine-learned potential)

From CC(C)(C)C(=O)CO
1. CC(C)(C)C1(O)CO1; ΔE 0.85 ± 0.01 eV
2. CC(C)(C)/C(O)=C\O; ΔE 0.77 ± 0.01 eV
3. C=C(C)C.O=CCO; ΔE 1.27 ± 0.01 eV
4. C=O.CC(C)(C)C=O; ΔE 1.09 ± 0.01 eV
5. CC(C)(C)CC(=O)O; ΔE -0.87 ± 0.01 eV
6. COC(=O)C(C)(C)C; ΔE -0.42 ± 0.01 eV


From C=C1OCN=C1F
1. C=N/C(F)=C1/CO1; ΔE 2.12 ± 0.02 eV
2. Cc1ocnc1F; ΔE -0.50 ± 0.02 eV
3. C#C/C(F)=N\CO; ΔE 1.44 ± 0.02 eV


From C=COC.[SiH3]C1CN1
1. COCC[SiH2]C1CN1; ΔE -1.19 ± 0.02 eV
2. CO[C@H](C)N1C[C@H]1[SiH3]; ΔE -0.97 ± 0.02 eV
3. C=C.CO[SiH2]C1CN1; ΔE -1.45 ± 0.02 eV
4. COCCN1CC1[SiH3]; ΔE -0.74 ± 0.02 eV


From N[C@H]1NC(=O)C[C@@H]1O
1. N=CC(O)CC(=N)O; ΔE 0.90 ± 0.02 eV
2. [NH3+][C@H]1N=C([O-])C[C@@H]1O; ΔE 1.87 ± 0.02 eV
3. N[C@H]1N=C(O)C[C@@H]1O; ΔE 0.49 ± 0.02 eV
4. N=CC(O)CC(N)=O; ΔE 0.39 ± 0.02 eV
5. C=C(O)NC(N)C=O; ΔE 1.47 ± 0.02 eV
6. N.O=C1CC(O)=CN1; ΔE 0.87 ± 0.02 eV
7. N[C@@H]1CC(=O)N[C@H]1O; ΔE 0.01 ± 0.02 eV
8. CC(=O)NC(N)C=O; ΔE 0.29 ± 0.02 eV
9. C[C@H](O)[C@@H](N)N=C=O; ΔE 0.45 ± 0.02 eV


From C1N[C@H]1[C@@H]1CO1.CN=[N+]=[N-]
1. CN=[N+]=NC[C@@H]([NH-])[C@@H]1CO1; ΔE 1.79 ± 0.09 eV
2. CN=[N+]=N[C@@H](C[NH-])[C@@H]1CO1; ΔE 1.70 ± 0.09 eV


From C=[O+][O-].OCC1CN1
1. [O-]OC[NH+]1CC1CO; ΔE -0.58 ± 0.03 eV
2. C=O.OCC1(O)CN1; ΔE -4.13 ± 0.02 eV
3. C=O.OC[C@H]1N[C@H]1O; ΔE -4.00 ± 0.02 eV
4. C=O.OOCC1CN1; ΔE -1.30 ± 0.03 eV


From C=CC(=C)OC.N#CC1CN1
1. C=C(OC)[C@H](C)N1C[C@@H]1C#N; ΔE -0.89 ± 0.03 eV


From C=CCC1CN1.C=COC
1. CO[C@H](C)C/C=C/[C@@H]1CN1; ΔE -1.01 ± 0.03 eV
2. C=CC[C@H]1CN1[C@@H](C)OC; ΔE -0.96 ± 0.03 eV
3. C=CC[C@H]1N[C@@H]1C[CH-][OH+]C; ΔE 2.22 ± 0.03 eV


From C=C(Br)C(N)=O.O=CCC(O)=S
1. CC(Br)(SC(=O)CC=O)C(N)=O; ΔE -0.96 ± 0.04 eV
2. NC(=O)C(Br)CO/C=C\C(O)=S; ΔE -0.41 ± 0.04 eV


From C=COC.NC1CN1
1. CO[C@H](C)N1C[C@H]1N; ΔE -0.95 ± 0.02 eV
2. CO[C@H](C)N[C@@H]1CN1; ΔE -0.88 ± 0.02 eV
3. COCCN1CC1N; ΔE -0.70 ± 0.02 eV
4. COCCNC1CN1; ΔE -0.64 ± 0.02 eV
5. CO[C@H]1CC[C@@H](N)N1; ΔE -2.16 ± 0.02 eV


From C=C1BP1.CC(=O)C1N=N1
1. C=C1P[BH-]1[N+]1=NC1C(C)=O; ΔE -1.21 ± 0.03 eV


From C=CC(=C)OC.CC(=O)NC1CN1
1. C=C=C(C[C@](C)(O)N[C@H]1CN1)OC; ΔE 0.80 ± 0.04 eV